[3,3] sigmatropic shift: 10 computed examples (gas phase, electronic energies; closed-shell steps only; from a machine-learned potential)

(barrier, reaction energy; kcal/mol)
C=C=C(N=C)O/N=C(/C)N | C=C=C=NCC(C)(N)N=O | 47.5 ± 0.8 | 19.9 ± 0.7
C=CCC(O)(C#N)OC | C=CCN=C=C(O)OC | 59.1 ± 0.6 | 43.7 ± 0.6
C=NCC(C)C(=N)Br | C=NCN/C(Br)=C/C | 37.8 ± 0.6 | 13.5 ± 0.6
C=NC(=O)C(=O)N=S | O=C=NCSN=C=O | 16.9 ± 2.1 | -50.1 ± 2.1
C#CN(N)C(C)C=C | C/C=C/CC=C=NN | 28.3 ± 0.6 | -19.7 ± 0.6
C#COC(=C=CCC)C=C | C=CC#CC(C=C=O)CC | 19.5 ± 0.4 | -40.2 ± 0.4
C=CCC/C(=C\N)CC | C=CCC(N)C(=C)CC | 39.2 ± 0.7 | 3.2 ± 0.6
O=NCC1(Cl)C=C1 | C=NOC1C=C1Cl | 41.2 ± 0.5 | -3.8 ± 0.5
C=C=COC(C)(Br)C=O | C=C(C=O)O/C=C(/C)Br | 39.9 ± 0.6 | -17.2 ± 0.6
CC#CC(O)(CS(C)=O)OC | [CH2-][S+](C)OC(C)=C=C(O)OC | 65.6 ± 0.8 | 31.9 ± 0.8